Lowest calculated barriers found (gas phase, no zero-point energy; relative to separate molecules; products apart, ions in contact; closed-shell steps only)

CC#CC(C)ONC
→ CC=C=CC.CN=O: barrier 182 ± 3 kJ/mol, energy change 80 ± 2 kJ/mol
→ C=N.CC#CC(C)O: barrier 249 ± 2 kJ/mol, energy change -71 ± 2 kJ/mol
→ CC#CC(C)=O.CN: barrier 273 ± 2 kJ/mol, energy change -123 ± 2 kJ/mol  (loss of methylamine)
→ C=CC#CC.CNO: barrier 295 ± 2 kJ/mol, energy change 68 ± 2 kJ/mol
→ CC#COC(C)NC: barrier 424 ± 3 kJ/mol, energy change -106 ± 2 kJ/mol
CCNC(C)(N)O
→ CCNC(C)=N.O: barrier 165 ± 2 kJ/mol, energy change 23 ± 2 kJ/mol  (loss of water)
→ CC/N=C(/C)N.O: barrier 166 ± 2 kJ/mol, energy change 26 ± 2 kJ/mol  (loss of water)
→ CC(N)=O.CCN: barrier 168 ± 2 kJ/mol, energy change -3 ± 2 kJ/mol
→ CCNC(C)=O.N: barrier 172 ± 2 kJ/mol, energy change -26 ± 2 kJ/mol  (loss of ammonia)
→ C=C.CC(N)(N)O: barrier 301 ± 2 kJ/mol, energy change 81 ± 2 kJ/mol  (loss of ethylene)
NCCC(=O)Cl.O=[O+][O-]
→ [NH2+]=CCC(=O)Cl.[O-]OO: barrier 69 ± 9 kJ/mol, energy change 34 ± 9 kJ/mol  (hydrogen transfer between molecules)
→ NCCC(=O)OOOCl: barrier 124 ± 3 kJ/mol, energy change -42 ± 3 kJ/mol
C[C@H]1CON[C@@H](ON)N1
→ CC1CONC=N1.NO: barrier 169 ± 3 kJ/mol, energy change 45 ± 3 kJ/mol
→ CC1CON=CN1.NO: barrier 175 ± 3 kJ/mol, energy change 16 ± 3 kJ/mol
→ CC(N)CO/N=C/ON: barrier 240 ± 3 kJ/mol, energy change 19 ± 3 kJ/mol
→ C[C@H]1CO[C@@](N)(ON)N1: barrier 276 ± 3 kJ/mol, energy change -200 ± 3 kJ/mol
OCC1=CC=CC1
→ OCC1C=CC=C1: barrier 125 ± 1 kJ/mol, energy change 9 ± 1 kJ/mol  ([1,5] hydrogen shift)
→ OCC1=CCC=C1: barrier 125 ± 1 kJ/mol, energy change 1 ± 1 kJ/mol  ([1,5] hydrogen shift)
→ C1=CC2(CC1)CO2: barrier 298 ± 1 kJ/mol, energy change 56 ± 1 kJ/mol
→ O/C=C1\C=CCC1: barrier 300 ± 2 kJ/mol, energy change -5 ± 1 kJ/mol  ([1,5] hydrogen shift)
CBC.NCCC(=O)Cl
→ CB(C)Cl.NCCC=O: barrier 43 ± 3 kJ/mol, energy change -115 ± 3 kJ/mol
→ CBOC(C)(Cl)CCN: barrier 111 ± 3 kJ/mol, energy change -159 ± 3 kJ/mol
→ CBCl.CC(=O)CCN: barrier 135 ± 3 kJ/mol, energy change -94 ± 3 kJ/mol
COC(=O)CC(=O)Cl.O=COO
→ COC(=O)CC(=O)OOC=O.Cl: barrier 122 ± 4 kJ/mol, energy change -27 ± 4 kJ/mol
→ COC(=O)CC(Cl)(OO)OC=O: barrier 187 ± 4 kJ/mol, energy change 5 ± 4 kJ/mol
COCC(=O)Cl.CS
→ COCC(=O)SC.Cl: barrier 100 ± 2 kJ/mol, energy change -33 ± 2 kJ/mol
→ COCC=O.CSCl: barrier 226 ± 2 kJ/mol, energy change 61 ± 2 kJ/mol
→ COCC(S)(Cl)OC: barrier 327 ± 3 kJ/mol, energy change 21 ± 2 kJ/mol
→ COCC(O)(Cl)CS: barrier 355 ± 2 kJ/mol, energy change -51 ± 2 kJ/mol  (addition)
CBC.O=C(Cl)COC(F)(F)F
→ CB(C)OC(Cl)COC(F)(F)F: barrier 41 ± 4 kJ/mol, energy change -213 ± 4 kJ/mol  (addition)
→ CBOC(C)(Cl)COC(F)(F)F: barrier 95 ± 4 kJ/mol, energy change -181 ± 4 kJ/mol
→ C.CBC(OC(F)(F)F)C(=O)Cl: barrier 157 ± 4 kJ/mol, energy change -13 ± 4 kJ/mol
→ CB(C)OC(F)(F)F.CC(=O)Cl: barrier 226 ± 4 kJ/mol, energy change -237 ± 4 kJ/mol
→ CB(C)C(O)(Cl)COC(F)(F)F: barrier 276 ± 4 kJ/mol, energy change -93 ± 4 kJ/mol  (addition)
CC(=O)OCC(=O)Cl.CS
→ CSC(=O)COC(C)=O.Cl: barrier 94 ± 3 kJ/mol, energy change -33 ± 3 kJ/mol
→ CC(=O)OCC(=O)CS.Cl: barrier 246 ± 3 kJ/mol, energy change -2 ± 3 kJ/mol
O=C(Cl)CC(F)F.c1cc[nH]c1
→ Cl.O=C(CC(F)F)n1cccc1: barrier 116 ± 4 kJ/mol, energy change -31 ± 4 kJ/mol
CC(CC1=COC1)N=O
→ C=C(C=O)CC(C)N=O: barrier 118 ± 3 kJ/mol, energy change -113 ± 3 kJ/mol  (ring opening)
→ C=C1COC1.C=CN=O: barrier 231 ± 3 kJ/mol, energy change 105 ± 3 kJ/mol
→ C/C(CC1=COC1)=N/O: barrier 278 ± 3 kJ/mol, energy change -77 ± 3 kJ/mol  ([1,3] hydrogen shift)